Calculated reactions (gas phase, no zero-point energy; closed-shell steps only; ±0.6 kcal/mol)

reactant: COC(=N)SC(N)OC
product: COC(N)=S.COC=N
barrier: 22.1 kcal/mol

reactant: COC(=N)SC(N)OC
product: COC(=N)OC.NC=S
barrier: 53.3 kcal/mol

reactant: COC(=N)SC(N)OC
product: CNC(=O)SC(N)OC
barrier: 56.5 kcal/mol

reactant: COC(=N)SC(N)OC
product: COC#N.COC(N)S
barrier: 70.6 kcal/mol


reactant: CC(OC(=S)Br)N(C)C
product: C=C[NH+](C)C.O=C=S.[Br-]
barrier: 72.3 kcal/mol